Calculated reactions (gas phase, electronic energies; closed-shell steps only; machine-learned potential)

Start: C#CC1(N)CCN1S

| product | barrier (kcal/mol) |
|---|---|
| C#CC(=N)N(S)CC | 92 ± 1 |

---

Start: FC1CC=C=C(C[SiH3])O1

| product | barrier (kcal/mol) |
|---|---|
| C=CC#CC[SiH3].O=CF | 29 ± 1 |
| C#CC(=O)C[SiH3].C=CF | 41 ± 1 |
| O=C(F)CCC#CC[SiH3] | 58 ± 1 |
| F.[SiH3]CC1=C=CC=CO1 | 61 ± 1 |

---

Start: C=CC(=S)C(F)(F)Cl

| product | barrier (kcal/mol) |
|---|---|
| FC(F)(Cl)C1=CCS1 | 30 ± 1 |
| FC1(F)S/C1=C/CCl | 51 ± 1 |
| C=CC(SCl)=C(F)F | 53 ± 2 |
| FC(F)(Cl)[C@@]12C[C@@H]1S2 | 55 ± 1 |
| C=C=C(S)C(F)(F)Cl | 65 ± 1 |
| FC/C=C1/SC1(F)Cl | 67 ± 1 |